Computed reactions, easiest found (electronic energies, gas phase; reactants and products apart; closed-shell steps only)

# CCOC(C)/C(C)=C\O

| product | barrier (kcal/mol) | reaction energy (kcal/mol) | kind |
|---|---|---|---|
| C/C=C(/C)C=O.CCO | 34.5 ± 0.4 | +10.8 ± 0.4 | loss of ethanol |
| C/C=C(\C)CO.CC=O | 54.5 ± 0.4 | +12.9 ± 0.4 | loss of acetaldehyde |
| CCO[C@H](C)[C@@H](C)C=O | 70.5 ± 0.4 | -2.4 ± 0.4 | [1,3] hydrogen shift |
| C/C(=C/O)C(C)O.C=C | 70.7 ± 0.4 | +20.8 ± 0.4 | loss of ethylene |
| C.CCO/C=C(/C)C=O | 71.6 ± 0.4 | +11.8 ± 0.4 | loss of methane |

# CBC.O=C/C=C\Cl

| product | barrier (kcal/mol) | reaction energy (kcal/mol) | kind |
|---|---|---|---|
| CB(C)C(C=O)CCl | 9.2 ± 0.6 | -34.9 ± 0.6 | addition |
| C[B-]1(C)[O+]=CCC1Cl | 12.6 ± 0.6 | -41.8 ± 0.6 |  |
| CB[C@H](Cl)[C@@H](C)C=O | 29.2 ± 0.6 | -23.2 ± 0.6 |  |

# COO.O=C/C=C\[SiH3]

| product | barrier (kcal/mol) | reaction energy (kcal/mol) | kind |
|---|---|---|---|
| COOC([SiH3])/C=C\O | 25.2 ± 0.6 | -9.7 ± 0.6 | addition |
| COOC(O)/C=C\[SiH3] | 35.5 ± 0.6 | -12.9 ± 0.6 | addition |
| COOC(C=O)C[SiH3] | 41.4 ± 0.6 | -17.2 ± 0.6 | addition |
| COOC([SiH3])CC=O | 42.0 ± 0.6 | -15.8 ± 0.6 | addition |

# CO[C@]1(N)OCO[C@@H]1C

| product | barrier (kcal/mol) | reaction energy (kcal/mol) | kind |
|---|---|---|---|
| COC(=N)C(C)OCO | 43.1 ± 0.6 | +1.6 ± 0.7 |  |

# O=C/C=C/c1ccc(Cl)cc1.c1c[nH]cn1

| product | barrier (kcal/mol) | reaction energy (kcal/mol) | kind |
|---|---|---|---|
| O/C=C\C(c1ccc(Cl)cc1)c1ncc[nH]1 | 37.4 ± 1.1 | -19.0 ± 1.1 | addition |
| O=CC(/C=C1\C=CC(Cl)=CC1)c1ncc[nH]1 | 80.0 ± 1.1 | +8.7 ± 1.1 | addition |

# C1CSC2CN=C2C1

| product | barrier (kcal/mol) | reaction energy (kcal/mol) | kind |
|---|---|---|---|
| C=NC1=CSCCC1 | 30.4 ± 0.6 | -5.4 ± 0.6 | ring opening |
| S=CCCC1=CCN1 | 55.4 ± 0.6 | +25.8 ± 0.6 |  |
| C=CSCCCC#N | 70.2 ± 0.6 | -7.9 ± 0.6 |  |
| C=CCC1=NCC1S | 72.8 ± 2.1 | +18.6 ± 0.6 |  |
| SCCCC1=NC=C1 | 85.0 ± 0.6 | +51.3 ± 0.6 |  |

# C=CCCNN.CC(F)ON

| product | barrier (kcal/mol) | reaction energy (kcal/mol) | kind |
|---|---|---|---|
| CC(F)ONCCCCNN | 57.5 ± 0.8 | -20.6 ± 0.8 | addition |
| CC(F)(CCCCNN)ON | 93.8 ± 0.8 | -25.7 ± 0.8 | addition |

# C=CCC(=C)CO

| product | barrier (kcal/mol) | reaction energy (kcal/mol) | kind |
|---|---|---|---|
| C=C1COC(C)C1 | 54.8 ± 0.3 | -12.6 ± 0.3 |  |
| OC=C1CCCC1 | 61.6 ± 2.0 | -20.3 ± 0.3 |  |
| C=C1CCCOC1 | 69.0 ± 0.3 | -12.4 ± 0.3 |  |
| C#C.C=C(C)CO | 72.4 ± 0.3 | +37.4 ± 0.3 | loss of acetylene |
| OCC1=CCCC1 | 104.6 ± 0.3 | -18.3 ± 0.3 |  |

# C/C(O)=N/N.C=C(Cl)C1C=N1

| product | barrier (kcal/mol) | reaction energy (kcal/mol) | kind |
|---|---|---|---|
| C[C@](O)(N=N)[C@@](C)(Cl)[C@H]1C=N1 | 33.1 ± 0.8 | -12.1 ± 0.8 | addition |
| CC(O)(C/C(Cl)=C1C=N/1)NN | 51.0 ± 0.8 | +3.3 ± 0.8 | addition |

# C#N.NCOC(F)(F)F

| product | barrier (kcal/mol) | reaction energy (kcal/mol) | kind |
|---|---|---|---|
| N=CNCOC(F)(F)F | 58.0 ± 0.7 | -9.8 ± 0.6 | addition |
| N=CC(N)OC(F)(F)F | 98.9 ± 0.7 | -8.7 ± 0.6 | addition |
| NCO/C=N\C(F)(F)F | 102.0 ± 0.6 | -5.3 ± 0.6 |  |

# NC1(S)N=CNCC1=O

| product | barrier (kcal/mol) | reaction energy (kcal/mol) | kind |
|---|---|---|---|
| [NH3+]C1([S-])N=CNCC1=O | 25.4 ± 0.6 | +11.6 ± 0.6 | [1,3] hydrogen shift |
| NC1([S-])NC=[NH+]CC1=O | 29.9 ± 0.6 | +9.8 ± 0.6 | [1,3] hydrogen shift |
| N.O=C1CN=CN=C1S | 42.1 ± 0.6 | +14.7 ± 0.6 | loss of ammonia |
| N=C1NC=[NH+]CC1([O-])S | 58.5 ± 0.7 | +24.9 ± 0.6 |  |

# CNC1=C(O)S1.O=C=C/C=C/Cl

| product | barrier (kcal/mol) | reaction energy (kcal/mol) | kind |
|---|---|---|---|
| CN[C@]1([C@@H](Cl)CC=C=O)SC1=O | 18.9 ± 0.8 | -72.7 ± 0.8 | addition |